Easiest computed reactions found for COCC1CS1, by partner (electronic energies, gas phase; relative to the pair in contact; products in contact; ±0.5 kcal/mol)

| partner | products | barrier (kcal/mol) | reaction energy (kcal/mol) |
|---|---|---|---|
| fluoride | COCC([S-])CF | 5 | -14 |
| hydroxide | COCC(O)C[S-] | 7 | -37 |
| acetaldehyde enolate | C=COCC([S-])COC | 10 | -10 |
| chloride | COCC(Cl)C[S-] | 26 | 10 |
| bromide | BrCC1CS1.C[O-] | 49 | 45 |